Calculated reactions (electronic energies, gas phase; from a machine-learned potential)

reaction, barrier (kcal/mol)
C=C(CC)C(C)(S)CS >> C=S.CC/C(C)=C(\C)S  37.9 ± 0.6
C=C(CC)C(C)(S)CS >> CC[C@@]1(C)SC[C@@]1(C)S  49.1 ± 2.1
C=C(CC)C(C)(S)CS >> CC[C@@]1(C)SC[C@]1(C)S  49.2 ± 2.1
C=C(CC)C(C)(S)CS >> CC[C@@]1(C)S[C@@]1(C)CS  49.4 ± 0.6
C=C(CC)C(C)(S)CS >> C=C(CC)/C(C)=C/S.S  61.3 ± 0.6
C=C(CC)C(C)(S)CS >> C=C(CC)C(C)S.C=S  77.0 ± 0.6